Easiest reactions found, calculated (gas phase, no zero-point energy; products apart; ±3 kJ/mol)

# C=c1[nH]cc(C)/c1=C/N

| product | barrier (kJ/mol) | reaction energy (kJ/mol) | kind |
|---|---|---|---|
| Cc1c[nH]c(C)c1C=N | 75 | -72 | [1,5] hydrogen shift |
| CC1=CN=C(C)/C1=C\N | 252 | -33 | [1,3] hydrogen shift |
| C=C1N=CC(C)=C1CN | 399 | +12 | [1,5] hydrogen shift |

# CC(C)C[C@H](C)C[C@H](O)P

| product | barrier (kJ/mol) | reaction energy (kJ/mol) | kind |
|---|---|---|---|
| CC(C)CC(C)CC=P.O | 216 | +35 | loss of water |
| CC(C)CC(C)CC=O.P | 230 | +45 |  |